[R]C(O)(O)CBr (loss of water): calculated barriers for 6 substituents R (gas phase, electronic energies; products apart; lowest routes found; from a machine-learned potential, ±0.03 eV)

R = 2-thienyl: OC(O)(CBr)c1cccs1 → O.O=C(CBr)c1cccs1

barrier, reaction energy (eV)
2-thienyl: 2.00, 0.32
tert-butyl: 2.04, 0.46
4-methylphenyl: 2.09, 0.37
2-hydroxyethyl: 1.82, 0.46
4-pyridyl: 2.05, 0.44
carboxy: 1.92, 0.54